Computed reactant, transition state and product (gas phase, electronic energies; ±2 kJ/mol)

C#CCC/C=N\C → C=C=CN(C)C=C ([3,3] sigmatropic shift)

16
reactant, positions in Å
C -2.67 -0.04 0.10
C -1.72 -0.79 0.22
C -0.56 -1.66 0.35
C 0.75 -0.86 0.40
C 1.02 -0.19 -0.93
N 1.05 1.03 -1.25
C 0.79 2.07 -0.26
H -3.50 0.60 0.00
H -0.66 -2.25 1.26
H -0.53 -2.36 -0.48
H 0.72 -0.15 1.22
H 1.57 -1.56 0.59
H 1.21 -0.89 -1.74
H 1.66 2.72 -0.21
H -0.04 2.67 -0.63
H 0.54 1.72 0.74

16
transition state, 188 kJ/mol above the reactant
C -0.67 1.18 -1.01
C -1.00 -0.02 -1.36
C -0.40 -1.28 -1.08
C 0.86 -1.15 0.15
C 1.28 0.21 0.01
N 0.39 1.20 0.24
C -0.43 1.08 1.45
H -0.96 2.17 -1.29
H -1.08 -2.04 -0.70
H 0.14 -1.67 -1.94
H 1.60 -1.90 -0.08
H 0.33 -1.39 1.06
H 2.01 0.44 -0.76
H -1.09 1.94 1.50
H -1.05 0.18 1.48
H 0.23 1.10 2.32

16
product, 10 kJ/mol relative to the reactant
C -0.84 0.68 -0.70
C -0.98 -0.14 -1.71
C -1.12 -0.92 -2.75
C 1.75 -0.89 1.32
C 1.07 -0.40 0.28
N 0.10 0.59 0.33
C -0.25 1.14 1.62
H -1.49 1.55 -0.63
H -1.82 -1.74 -2.75
H -0.54 -0.75 -3.66
H 2.52 -1.62 1.15
H 1.56 -0.58 2.34
H 1.26 -0.75 -0.72
H -0.92 1.98 1.47
H -0.75 0.40 2.25
H 0.64 1.49 2.13

Changing bonds at start, saddle and product (Å; atoms numbered as listed): C3-C4 1.54, 1.76, 4.98; C1-N6 4.09, 1.64, 1.40


C/N=C(/C)CCNC → C=C(CCNC)NC ([1,3] hydrogen shift)

22
reactant, positions in Å
C 1.88 -2.05 0.24
N 1.16 -1.92 -1.02
C 0.05 -1.30 -1.05
C -0.67 -1.19 -2.37
C -0.64 -0.62 0.12
C -0.17 0.82 0.28
N -0.89 1.47 1.36
C -0.45 2.85 1.55
H 2.94 -1.95 0.03
H 1.61 -1.32 1.00
H 1.72 -3.05 0.63
H -0.06 -1.63 -3.15
H -1.63 -1.70 -2.32
H -0.88 -0.15 -2.60
H -0.46 -1.17 1.04
H -1.72 -0.62 -0.05
H -0.38 1.38 -0.64
H 0.92 0.85 0.41
H -0.74 0.95 2.21
H 0.63 2.94 1.71
H -0.96 3.28 2.41
H -0.72 3.43 0.68

22
transition state, 267 kJ/mol above the reactant
C 1.99 -2.06 -0.00
N 1.01 -1.98 -1.07
C -0.05 -1.20 -1.07
C -0.40 -1.01 -2.45
C -0.70 -0.64 0.15
C -0.41 0.84 0.33
N -1.10 1.36 1.50
C -0.81 2.76 1.73
H 2.98 -1.88 -0.42
H 1.82 -1.32 0.78
H 1.99 -3.05 0.44
H 0.76 -2.02 -2.33
H -1.44 -0.89 -2.73
H 0.25 -0.28 -2.94
H -0.40 -1.19 1.05
H -1.78 -0.77 0.04
H -0.77 1.38 -0.55
H 0.68 1.00 0.37
H -0.81 0.82 2.31
H 0.27 2.99 1.78
H -1.28 3.09 2.65
H -1.22 3.35 0.91

22
product, 34 kJ/mol relative to the reactant
C 2.02 -1.71 -0.02
N 1.11 -1.86 -1.14
C -0.06 -1.13 -1.29
C -0.59 -0.87 -2.49
C -0.74 -0.67 -0.03
C -0.42 0.78 0.33
N -1.10 1.17 1.55
C -0.84 2.56 1.90
H 3.04 -1.53 -0.38
H 1.75 -0.87 0.61
H 2.04 -2.61 0.60
H 1.56 -2.08 -2.01
H -1.56 -0.39 -2.57
H -0.09 -1.15 -3.41
H -0.48 -1.32 0.81
H -1.82 -0.75 -0.16
H -0.77 1.43 -0.48
H 0.67 0.93 0.39
H -0.80 0.57 2.30
H 0.23 2.80 1.98
H -1.32 2.79 2.85
H -1.27 3.20 1.14

Changing bonds at start, saddle and product (Å; atoms numbered as listed): C4-H12 1.09, 1.54, 2.51; N2-H12 2.48, 1.29, 1.00


NC(S)=C=C=O → NC(=S)C=C=O ([1,3] hydrogen shift)

9
reactant, positions in Å
N 0.10 0.98 0.99
C 0.42 -0.10 0.23
S 1.95 -0.83 0.73
C -0.30 -0.59 -0.79
C -1.40 -0.35 -1.41
O -2.36 -0.27 -2.08
H 0.69 1.30 1.74
H -0.75 1.47 0.79
H 1.90 -1.78 -0.20

9
transition state, 92 kJ/mol above the reactant
N 0.84 1.26 0.12
C 0.57 -0.03 0.27
S 1.68 -1.20 0.87
C -0.62 -0.71 -0.00
C -1.81 -0.43 -0.45
O -2.91 -0.36 -0.84
H 1.75 1.62 0.35
H 0.15 1.90 -0.24
H 0.23 -1.81 0.50

9
product, -84 kJ/mol relative to the reactant
N 0.74 1.12 0.11
C 0.72 -0.20 0.36
S 2.04 -1.00 0.95
C -0.52 -0.92 0.07
C -1.58 -0.30 -0.40
O -2.50 0.28 -0.82
H 1.59 1.62 0.30
H -0.05 1.63 -0.25
H -0.58 -1.98 0.25

Changing bonds at start, saddle and product (Å; atoms numbered as listed): S3-H9 1.33, 1.62, 2.88; C4-H9 2.57, 1.48, 1.08